[1,5] hydrogen shift: 15 computed examples (electronic energies, gas phase; closed-shell steps only)

(barrier, reaction energy; kcal/mol)
CNC1=C(CO)CN=N1>>CNC1=NNC/C1=C\O  77.3 ± 0.7  -5.6 ± 0.6
CC[C@@H](C)[C@H]1C=C(Cl)C=CN1>>CCC(C)C1=CC(Cl)=CCN1  53.2 ± 0.8  -1.5 ± 0.8
C=C/C(C)=N\N1BCC1>>C=C=C(C)/N=[N+]1\[BH2-]CC1  55.5 ± 0.7  44.5 ± 0.6
C=N/C(O)=N/C(=S)C#CC>>C=NC(=O)/N=C(\S)C#CC  4.9 ± 0.7  0.8 ± 0.7
C/C(F)=N\C#CSBr>>C=C(F)N=C=CSBr  52.2 ± 0.6  0.2 ± 0.6
C=C(C)/C(C)=C(\N)P>>CC(C)=C(C)C(N)=P  49.6 ± 0.6  -5.2 ± 0.6
CC#CC(=O)C(N)N>>C=C=C=C(O)C(N)N  61.4 ± 0.6  16.0 ± 0.6
COCC#CC=O>>COC=C=C=CO  60.1 ± 0.3  9.8 ± 0.3
N#CCC(=O)C(O)C#N>>N#C/C(O)=C(/[O-])CC#[NH+]  68.2 ± 2.1  51.7 ± 0.7
CCC1=NC(C)=NCC1C>>CC[C@@H]1N=C(C)N=C[C@@H]1C  42.9 ± 0.7  4.5 ± 0.7
C[SiH]1N=C(O)C(=C=O)S1>>C[si]1nc(O)c(C=O)s1  58.1 ± 0.6  6.5 ± 0.6
CC1C=NN=C1>>CC1=CN=NC1  28.2 ± 0.4  1.2 ± 0.4
C/C=C/NC(C)(S)/C(Cl)=C/[SiH3]>>CC/C=[NH+]\C(C)([S-])/C(Cl)=C/[SiH3]  28.0 ± 0.8  16.8 ± 0.8
CC1=C([SiH3])C2=CC2OC1>>C=C1COC2CC2=C1[SiH3]  73.9 ± 0.6  -7.7 ± 0.7
C#CC1=C(F)C2=NC=CC21>>C#CC1=C(F)C2N=CC=C12  40.4 ± 0.7  1.5 ± 0.7